Computed activation energies (gas phase, electronic energies; relative to separate molecules; closed-shell steps only; from a machine-learned potential)

CCOC(=N)C(=O)N=O
1. CCOC#N.O=C=NO; barrier 163 ± 9 kJ/mol
2. CCOC(=N)[N+]([O-])=C=O; barrier 180 ± 9 kJ/mol  ([1,2] shift of a group)
3. CCNC(=O)C(=O)N=O; barrier 239 ± 9 kJ/mol  ([1,3] shift of a group)

---

FC1=NOCO1
1. O=CO/N=C/F; barrier 291 ± 2 kJ/mol
2. O=NC1(F)CO1; barrier 311 ± 2 kJ/mol  ([1,3] shift of a group)

---

C#CC(C)(O)O.OC1=CON1
1. CC(O)(O)/C=C/C1ONC1=O; barrier 69 ± 3 kJ/mol  (addition)

---

C[C@H]1CC[C@](C)(O)[C@](C)(O)O1
1. CC(=O)[C@@](C)(O)CC[C@H](C)O; barrier 181 ± 2 kJ/mol
2. C=C1CC[C@H](C)O[C@@]1(C)O.O; barrier 287 ± 2 kJ/mol  (loss of water)
3. C=CCCC(C)(O)C(C)(O)O; barrier 328 ± 2 kJ/mol
4. C.C[C@H]1CCC(=O)[C@](C)(O)O1; barrier 367 ± 2 kJ/mol  (loss of methane)
5. CC[C@H](C)O[C@@](C)(O)C(C)=O; barrier 373 ± 2 kJ/mol
6. C.C[C@H]1CC[C@](C)(O)C(=O)O1; barrier 384 ± 2 kJ/mol  (loss of methane)
7. CC(=O)CC[C@H](C)O[C@@H](C)O; barrier 389 ± 2 kJ/mol

---

CC1(C)OCSC1=O
1. C=O.CC1(C)OC1=S; barrier 258 ± 2 kJ/mol  (loss of formaldehyde)
2. C=C(C)C(=O)SCO; barrier 300 ± 2 kJ/mol
3. CC(C)(C=O)OC=S; barrier 304 ± 2 kJ/mol

---

C=C(C)/N=C(/SC)N(C)S
1. CS/C(N=C(C)C)=[N+](\C)[S-]; barrier 100 ± 3 kJ/mol  ([1,6] hydrogen shift)
2. CSC1(N(C)S)CC(C)=N1; barrier 175 ± 3 kJ/mol  (ring closure (ring of 4))
3. C/N=C(/N=C(\C)CS)SC; barrier 204 ± 9 kJ/mol  ([1,5] shift of a group)
4. CC/C(C)=N\C(=N\S)SC; barrier 245 ± 3 kJ/mol  ([1,5] shift of a group)